Calculated reaction energies (electronic energies, gas phase; reactants and products apart; from a machine-learned potential)

Start: C=C=C(C=C)C([SiH3])C=O

| product | reaction energy (kJ/mol) |
|---|---|
| C=CC1(C=C)[SiH2]C1C=O | -5 ± 3 |
| C=CC(C=C)=C[SiH3].[C-]#[O+] | -42 ± 3 |
| C#C/C(=C\C)C([SiH3])C=O | -4 ± 3 |
| C=C1O[C@H]2CC=C1[C@H]2[SiH3] | 146 ± 3 |
| C=C=C1C([SiH3])=COC1C | -45 ± 3 |


Start: CC1=NC(C)(CO)S1

| product | reaction energy (kJ/mol) |
|---|---|
| CC(=S)/N=C(/C)CO | 2 ± 2 |
| CC#N.CC(=S)CO | 31 ± 2 |
| C[C@]12CO[C@](C)(N1)S2 | 44 ± 3 |
| C=O.CC1=NC(C)S1 | 97 ± 2 |


Start: O[C@H]1CN=C[C@](F)(S)C1

| product | reaction energy (kJ/mol) |
|---|---|
| F.OC1CN=CC(=S)C1 | 30 ± 3 |
| F.OC1C=C(S)C=NC1 | 41 ± 3 |
| O[C@H]1CN[C@@H]2S[C@]2(F)C1 | 8 ± 3 |
| F.OC1C=NC=C(S)C1 | 41 ± 3 |
| F[C@@]1(S)C[C@@H]2CN[C@H]1O2 | -4 ± 3 |
| C=NCC(F)(S)CC=O | 50 ± 3 |
| CC(O)C/N=C\C(F)=S | 58 ± 3 |


Start: COC(C)(Cl)C(C)(O)O

| product | reaction energy (kJ/mol) |
|---|---|
| C=C(OC)C(C)(O)O.Cl | 87 ± 3 |
| COC(C)(Cl)C(C)=O.O | 40 ± 3 |
| COC(C)(C)C(=O)O.Cl | -2 ± 3 |
| CC(=O)C(C)(O)O.CCl | 15 ± 3 |
| C=C(O)C(C)(Cl)OC.O | 87 ± 3 |
| C=C(Cl)C(C)(O)O.CO | 103 ± 3 |
| CC(=O)O.COC(C)Cl | -5 ± 3 |


Start: C#CC#N.c1ccncc1

| product | reaction energy (kJ/mol) |
|---|---|
| N#CC1=C[C@H]2C=C[C@@H]1C=N2 | -72 ± 3 |
| C#CC1=N[C@H]2C=C[C@@H]1C=N2 | 65 ± 3 |
| C#CC1=N[C@H]2C=C[C@@H]1N=C2 | 67 ± 3 |
| N#CC1=CN2C=CC1C=C2 | 23 ± 3 |
| C#CC1=NC2C=CN1C=C2 | 157 ± 3 |
| C1=C=N[C@H]2C=CC=N[C@H]2C=1 | 230 ± 3 |
| C1=C=N[C@H]2C=CN=C[C@H]2C=1 | 233 ± 3 |
| C1=C=N[C@H]2N=CC=C[C@H]2C=1 | 233 ± 3 |
| C1=C=N[C@H]2C=NC=C[C@H]2C=1 | 240 ± 3 |


Start: C#CC=C.O=[O+][O-]

| product | reaction energy (kJ/mol) |
|---|---|
| C#CC1COOO1 | -212 ± 4 |
| C=CC1=COOO1 | -266 ± 4 |


Start: [SiH3][C@H]1C[C@@H]1C=S

| product | reaction energy (kJ/mol) |
|---|---|
| [SiH2]=CC/C=C/S | 78 ± 2 |
| [SiH3]/C=C/CC=S | -7 ± 2 |
| [SiH3]C1C/C1=C/S | 52 ± 2 |


Start: C#Cc1cccs1.Cl

| product | reaction energy (kJ/mol) |
|---|---|
| C=C(Cl)c1cccs1 | -128 ± 2 |
| C=C=C1SC=CC1Cl | 13 ± 2 |
| C#C[C@H]1C=C[C@H](Cl)S1 | 38 ± 2 |
| C#CC1=CCC(Cl)S1 | 16 ± 2 |
| ClC=C=C1CC=CS1 | 19 ± 2 |
| C#CC1(Cl)CC=CS1 | 42 ± 2 |
| Cl/C=C/c1cccs1 | -128 ± 2 |